Calculated reaction energies (gas phase, electronic energies; reactants and products apart; from a machine-learned potential, ±2 kJ/mol)

C=P(C)(C)C.CCS

| product | reaction energy (kJ/mol) |
|---|---|
| CCSP(C)(C)(C)C | -72 |
| CCCS.CP(C)C | -112 |